Loss of methanol, calculated (gas phase, electronic energies; products apart; closed-shell steps only; machine-learned potential, ±0.7 kcal/mol)

(barrier, reaction energy; kcal/mol)
COC(=O)C(O)CCCO | CO.O=C=C(O)CCCO | 88 | 53
C=NC(C)(O)OC | C=NC(=C)O.CO | 63 | 23
CO[C@@H]1CC[C@@]1(O)OC | CO.COC1CCC1=O | 48 | 15
C=C=C(C)OC(C)(N)OC | C=C=C(C)OC(C)=N.CO | 53 | 12
B[C@@H]1CC[C@H](OC)[C@H]1C | B[C@@H]1CC=C[C@H]1C.CO | 72 | 16
CO[C@@H](C)[C@@](Cl)(C#N)[C@@H](C)S | C=C[C@@](Cl)(C#N)[C@@H](C)S.CO | 77 | 20
CC[Si@@H](NC)[C@H](CF)OC | CC[SiH](/C=C/F)NC.CO | 69 | 10
COC(C)(CCO)/N=C/Cl | CC(=C\CO)/N=C/Cl.CO | 61 | 19
CCB(C)CC(C)OC | C/C=C/B(C)CC.CO | 53 | 14
CON(C)CC(C)C | C/N=C\C(C)C.CO | 67 | -15
C/N=C/CC(=C=NOC)OC | C/N=C/C=C=C=NOC.CO | 75 | 24
CON(C)C(N)(O)CSC | C=NC(N)(O)CSC.CO | 58 | -17